Computed reactions and their energies (gas phase, electronic energies; reactants and products apart; closed-shell steps only; from a machine-learned potential, ±4 kJ/mol)

Start: C/C(=C\O)CS.C=C(Cl)C(=O)Cl
* C[C@]1(CS)CC(Cl)=C(Cl)O[C@@H]1O, ΔE -105 kJ/mol  ([4+2] cycloaddition)
* C[C@](C=O)(CS)C[C@@H](Cl)C(=O)Cl, ΔE -122 kJ/mol  (addition)
* C[C@]1(CS)OC(Cl)=C(Cl)C[C@@H]1O, ΔE -91 kJ/mol  ([4+2] cycloaddition)
* C[C@](C=O)(CS)[C@@](C)(Cl)C(=O)Cl, ΔE -116 kJ/mol  (addition)

* * *

Start: CC(S)C(C)(C)OCN=O
* C=O.CC(S)C(C)(C)N=O, ΔE 45 kJ/mol  (loss of formaldehyde)
* CC(S)C(C)(C)O/C=N/O, ΔE -80 kJ/mol  ([1,3] hydrogen shift)
* CC(C)=C(C)S.O=NCO, ΔE 49 kJ/mol
* C=CC(C)(C)OCN=O.S, ΔE 93 kJ/mol  (loss of hydrogen sulfide)
* CC(C)OCN=O.CC=S, ΔE 97 kJ/mol
* CC(C)C(C)(S)OCN=O, ΔE 8 kJ/mol
* C.CC(C)(C=S)OCN=O, ΔE 92 kJ/mol  (loss of methane)

* * *

Start: C/C(Cl)=C/SS.CC(Cl)C1=NN1
* C[C@H](Cl)C1=NN1[C@@](C)(Cl)CSS, ΔE -95 kJ/mol  (addition)
* C[C@H](Cl)C1=NN1[C@H](SS)[C@H](C)Cl, ΔE -94 kJ/mol  (addition)
* C[C@H](Cl)C1([C@@](C)(Cl)CSS)N=N1, ΔE -175 kJ/mol  (addition)
* C/C(Cl)=C1/NN1C(C)(Cl)CSS, ΔE -88 kJ/mol  (addition)